Computed barriers for different R in [R]C=C=O with methylborane (addition) (gas phase, no zero-point energy; relative to separate molecules; lowest routes found; machine-learned potential, ±0.5 kcal/mol)

R = chloro: BC.O=C=CCl → CBO/C=C/Cl

| R | barrier (kcal/mol) | reaction energy (kcal/mol) |
|---|---|---|
| chloro | 5.4 | -64.1 |
| propargyl | 5.7 | -59.0 |
| fluoromethyl | 6.2 | -57.6 |
| H | 6.5 | -56.1 |
| acetamido | 6.6 | -62.6 |